Computed reactions, easiest found (gas phase, electronic energies; products apart; closed-shell steps only; from a machine-learned potential)

CC1=C(C#N)OCB1
- CC1=C(C#N)OBC1: barrier 248 ± 2 kJ/mol, ΔE -138 ± 2 kJ/mol
- CB=C(C)C(=O)C#N: barrier 266 ± 2 kJ/mol, ΔE 74 ± 2 kJ/mol
- CC1=[BH-]C=[O+]C1=C=N: barrier 403 ± 2 kJ/mol, ΔE 164 ± 2 kJ/mol

CC(=O)ONCP(C)C
- CC(=O)O.CP1(C)=NC1: barrier 145 ± 3 kJ/mol, ΔE 42 ± 3 kJ/mol
- CC(=O)O.CP(C)C=N: barrier 170 ± 3 kJ/mol, ΔE -93 ± 3 kJ/mol
- C=NP(C)C.CC(=O)O: barrier 178 ± 3 kJ/mol, ΔE -101 ± 3 kJ/mol

CC(NN)[Si](C)(C)C
- C/C=N/[Si](C)(C)C.N: barrier 211 ± 2 kJ/mol, ΔE -113 ± 2 kJ/mol
- CC(=N)[Si](C)(C)C.N: barrier 285 ± 3 kJ/mol, ΔE -63 ± 2 kJ/mol
- C=CN[Si](C)(C)C.N: barrier 289 ± 9 kJ/mol, ΔE -121 ± 2 kJ/mol
- C.C[Si](C)(C)/C=N/N: barrier 339 ± 9 kJ/mol, ΔE 25 ± 2 kJ/mol
- [CH2-][Si](C)(C)[NH+](N)CC: barrier 393 ± 3 kJ/mol, ΔE 142 ± 2 kJ/mol